Calculated reaction energies (gas phase, electronic energies; products apart; closed-shell steps only; ±0.03 eV)

reaction, reaction energy (eV)
CC1=C(N=C=O)C(C#N)C1>>C=C(C)/C(=C/C#N)N=C=O  -0.30
CC1=C(N=C=O)C(C#N)C1>>C=C1CC(C#N)/C1=N/C=O  0.86
CC1=C(N=C=O)C(C#N)C1>>CC1=C=NC(=O)N=C=CC1  1.71
CC1=C(N=C=O)C(C#N)C1>>C[C@]12C[C@@]1(C#N)/C2=N\C=O  1.78
CC1=C(N=C=O)C(C#N)C1>>C#N.C=C1CC=C1N=C=O  1.41
CC1=C(N=C=O)C(C#N)C1>>C=C1C[C@H](C#N)[C@@]12N=C2O  1.99
CN1C[C@H](CCl)[C@H]1Br>>C/N=C/C(CCl)CBr  -0.36
CN1C[C@H](CCl)[C@H]1Br>>C/N=C\Br.C=CCCl  0.69
CN1C[C@H](CCl)[C@H]1Br>>C=C1CN(C)C1Br.Cl  0.93
CN1C[C@H](CCl)[C@H]1Br>>C=NC.ClC/C=C/Br  0.99
CN1C[C@H](CCl)[C@H]1Br>>CN1CC[C@H](Cl)[C@H]1Br  -0.95
C[BH2-]C1C=CNC1=[N+](C)C>>C[BH2-]C1C=CN=C1[NH+](C)C  0.72
C[BH2-]C1C=CNC1=[N+](C)C>>BC.CN(C)C1=NCC=C1  0.65
C[BH2-]C1C=CNC1=[N+](C)C>>BC.CN(C)C1C=CC=N1  1.16